Lowest calculated barriers found (gas phase, electronic energies; reactants and products apart; closed-shell steps only)

**ClC[C@@]12OC[C@@H]1O2**
→ O=CC1(CCl)CO1: ΔE = -88 ± 2 kJ/mol   activation energy 157 ± 2 kJ/mol
→ O=C1COC1CCl: ΔE = -109 ± 2 kJ/mol   activation energy 158 ± 2 kJ/mol
→ C=COC(=O)CCl: ΔE = -170 ± 2 kJ/mol   activation energy 167 ± 2 kJ/mol
→ ClCC1=[O+][CH-]CO1: ΔE = +70 ± 9 kJ/mol   activation energy 183 ± 9 kJ/mol  (ring opening)
→ O=CCC(=O)CCl: ΔE = -188 ± 2 kJ/mol   activation energy 199 ± 2 kJ/mol
→ O=C(CCl)C1CO1: ΔE = -89 ± 2 kJ/mol   activation energy 200 ± 2 kJ/mol
→ OC1CO/C1=C/Cl: ΔE = -57 ± 2 kJ/mol   activation energy 203 ± 2 kJ/mol

**COc1nccnn1.O=CONS**
→ COC1=N[C@@H]2C=NN1[C@@H](ONS)O2: ΔE = +104 ± 4 kJ/mol   activation energy 188 ± 4 kJ/mol  ([4+2] cycloaddition)
→ CO[C@@H]1N=C[C@@H](C(=O)ONS)N=N1: ΔE = +47 ± 4 kJ/mol   activation energy 223 ± 4 kJ/mol  (addition)
→ CO[C@@H]1N=C[C@@H](N(S)OC=O)N=N1: ΔE = +88 ± 4 kJ/mol   activation energy 245 ± 4 kJ/mol  (addition)

**C=C(C)/C=C/CS**
→ CC1=CC(CS)C1: ΔE = +42 ± 2 kJ/mol   activation energy 199 ± 2 kJ/mol  (ring closure (ring of 4))
→ CC(C)=CC1CS1: ΔE = -5 ± 2 kJ/mol   activation energy 202 ± 2 kJ/mol
→ C=C/C=C(/C)CS: ΔE = +3 ± 2 kJ/mol   activation energy 255 ± 9 kJ/mol  ([1,5] shift of a group)

**CN1OC(C)(S)S1**
→ CC(=O)S.CN=S: ΔE = -102 ± 9 kJ/mol   activation energy 101 ± 9 kJ/mol  (retro-[2+2] cycloaddition)
→ CC(=S)S.CN=O: ΔE = +4 ± 2 kJ/mol   activation energy 141 ± 9 kJ/mol  (retro-[2+2] cycloaddition)
→ CC(=S)SN(C)O: ΔE = -71 ± 2 kJ/mol   activation energy 164 ± 2 kJ/mol